Isomers, calculated energies in eV (gas phase, electronic energies; best shapes found; from a machine-learned potential)

| isomer | energy |
|---|---|
| CPNC(C)=O | 0.00 |
| CPOC(C)=N | 0.48 ± 0.02 |
| CP/N=C(\C)O | 0.55 ± 0.02 |
| C=C(O)NPC | 1.15 ± 0.02 |

---

| isomer | energy |
|---|---|
| CC(=O)CC/C=[NH+]\O | 0.00 |
| CC(=[OH+])CC/C=N\O | 0.43 ± 0.02 |
| C=C(O)CC/C=N\[OH2+] | 1.43 ± 0.02 |

---

| isomer | energy |
|---|---|
| CSCP | 0.00 |
| C[PH2]1CS1 | 0.83 ± 0.01 |
| C=[PH2]SC | 1.04 ± 0.01 |

---

| isomer | energy |
|---|---|
| CP(C)Br | 0.00 |
| CCPBr | 0.36 ± 0.01 |
| CPCBr | 1.02 ± 0.01 |
| C=[PH](C)Br | 1.38 ± 0.01 |